Calculated relative energies of isomers, kcal/mol (gas phase, no zero-point energy; best shapes found; from a machine-learned potential, ±0.6 kcal/mol)

C=C(C(=O)Cl)C(C)C  0
C/C=C(\CCl)C(C)=O  4
CC(C)=C(C=O)CCl  8
CC(C)C(=C=O)CCl  12
C[C@H]1C[C@]1(C=O)CCl  16
CC1CC(O)=C1CCl  21

---

CN(O)C(C)(C)C=O  0
CN1OC(O)C1(C)C  8
C[NH+]([O-])C(C)(C)C=O  16

---

CC1=C(C)[SiH2]C(C)(C)C1  0
C[C@H]1[SiH2][C@@]2(C)C[C@]1(C)C2  12
C=C=C(C)CC(C)(C)[SiH3]  39

---

C[Se][C@H]1CC(=O)O[C@@H]1C  0
C[Se][C@H]1CC(=O)O[C@H]1C  1
C[Se]C1CCOC(=O)C1  6
C=CC(CC(=O)O)[Se]C  10
C[Se][C@H]1C=C(O)O[C@@H]1C  22
C=C(O)OC/C=C/[Se]C  45

---

CCCCC/C(CN)=N/C  0
CCC(CC)=C(CN)NC  3
CC[C@H]1CC[C@@]1(CN)NC  7

---

C[Se]C/C=C\O  0
C=CC(O)[Se]C  4
C[Se][C@H]1C[C@@H]1O  12

---

CCCB(C)C  0
CBCCCC  12
CBC(C)CC  12

---

N/C(C=S)=C(\O)CO  0
NC(=C/S)/C(O)=C/O  4
N=C1[CH-][SH+]C(O)C1O  35

---

C=C/C(Cc1cccs1)=[NH+]/O  0
C=C/C(Cc1cccs1)=N/[OH2+]  25
C=C/C(Cc1ccc[sH+]1)=N/O  28

---

C/C=C1/C(=N)N1C  0
C/C=C1\C(=N)N1C  0
CC=C=C1NN1C  31
CC=C=[C-]/[NH+]=N\C  37
CC=C=C1[N-][NH+]1C  50